Calculated relative energies of isomers, kcal/mol (gas phase, no zero-point energy; best shapes found; machine-learned potential)

isomer,energy
C=COC(/C=C/B(O)O)ON=O,0
C=COC(/C=C/B(O)O)[N+](=O)[O-],1 ± 1
C=CO/C=C\C(ON=O)B(O)O,2 ± 1

isomer,energy
OC1=CCCCO1,0
O=CCC/C=C/O,10 ± 1
O=CCC/C=C\O,10 ± 1
C=COC(O)C=C,25 ± 1

isomer,energy
FC1=C(Cl)C(Cl)OCC1,0
O=C/C(Cl)=C(/F)CCCl,3 ± 1
CC(Cl)/C(F)=C(/Cl)C=O,4 ± 1
FCC1=C(Cl)C(Cl)OC1,4 ± 1
C=C/C(F)=C(/Cl)C(O)Cl,11 ± 1

isomer,energy
O=C=C1CCCN1,0
C#CC(=O)NCC,2 ± 1
C#C/C(O)=N\CC,14 ± 1
C=C1O/C1=N\CC,32 ± 1
C=C=C([O-])/[NH+]=C/C,37 ± 1

isomer,energy
CC1(C)P=CN=CC1=C=O,0
CC(C)=C1C(=O)N2C=PC12,16 ± 1
CC1(C)C(=C=O)C2N=CP21,24 ± 1
C=C(C)P1C=NC1C#CO,57 ± 1

isomer,energy
CC(O)C(=O)NCCN,0
CC(OCCN)C(N)=O,4 ± 1
CC(OCCN)C(=N)O,20 ± 1

isomer,energy
S=C1SC[C@H]2C[C@@H]1O[SiH2]2,0
[SiH3]OC1CC=CSC1=S,18 ± 1
[SiH3]OC1=C([S-])[S+]=CCC1,50 ± 2
[SiH3]OC(=C=S)C/C=C\S,51 ± 1
[SiH3]O[C@H]1C=CC=[S+][C@H]1[S-],59 ± 2

isomer,energy
CC(=S)C#CCCN,0
C=C(C#CC)SCN,2 ± 1
C=C=C=C(C)SCN,9 ± 1

isomer,energy
C=C1O[C@H](C)C[C@]1(C)N,0
C=CCC(C)(N)C(C)=O,2 ± 1
C[C@@H]1C[C@]2(C)N[C@]2(C)O1,10 ± 1
C=CCC(C)(N)C(=C)O,12 ± 1
C#C[C@@](C)(N)C[C@@H](C)O,27 ± 1

isomer,energy
C=C(C)[C@H](C)[Si@](O)(F)S,0
C[C@@H]1CS[Si@@H](O)[C@@]1(C)F,43 ± 1
C=C(C)[C@](C)(F)[Si@H](O)S,58 ± 1